Loss of hydrogen bromide, calculated (gas phase, no zero-point energy; products apart; closed-shell steps only; machine-learned potential, ±0.6 kcal/mol)

reaction energy, barrier in kcal/mol
C=C(C)C(Br)/N=C(\S)SS → Br.C=C(C)/C=N/C(=S)SS: 8.1, 13.3
CC(Br)/C(F)=C/O → Br.C/C=C(\F)C=O: 10.7, 40.4
C[C@H](S)C[C@@H](Br)[Si@](C)(O)CO → Br.C[C@H](S)/C=C/[Si@](C)(O)CO: 22.2, 52.0
N[C@](S)(Br)N1C[C@]12CN2 → Br.N=C(S)N1CC12CN2: 9.5, 52.7
CC/N=C1/CCC1Br → Br.CC/N=C1\C=CC1: 23.1, 58.5
C=C(Br)CCC → Br.C#CCCC: 32.5, 66.9